Calculated start, saddle point and product (gas phase, electronic energies; ±0.8 kcal/mol)

NCC1=CCC1.O=P([O-])(O)O → N/C=C1\CCC1P([O-])(O)(O)O (addition)

Reactant (Å):
C 1.2 -2.3 0.0
C 1.1 -1.0 -0.2
C -0.2 -1.2 -0.9
C -0.1 -2.7 -0.6
C 1.9 0.2 0.1
N 2.0 1.2 -1.0
H 2.0 -2.9 0.5
H -0.2 -0.9 -2.0
H -1.1 -0.7 -0.4
H -0.8 -3.1 0.0
H 0.0 -3.3 -1.5
H 1.4 0.8 0.9
H 2.9 -0.1 0.5
H 2.0 0.7 -1.9
H 1.1 1.7 -1.0
O -2.8 1.0 0.4
P -1.7 1.9 0.7
O -0.6 2.4 -0.2
O -0.9 1.3 2.0
O -2.4 3.3 1.3
H -1.5 0.7 2.4
H -3.3 3.1 1.4

Transition state (Å), 56.9 kcal/mol above it:
C 0.5 -1.2 0.3
C 0.9 -0.2 -0.8
C -0.3 -0.8 -1.6
C -0.4 -1.9 -0.6
C 1.7 0.8 -1.0
N 1.7 1.6 -2.2
H 1.2 -1.5 1.1
H 0.0 -1.1 -2.6
H -1.1 -0.1 -1.7
H -1.5 -2.0 -0.2
H -0.1 -2.9 -1.0
H 0.7 1.3 0.6
H 2.6 0.9 -0.3
H 1.7 1.1 -3.0
H 0.8 2.2 -2.2
O -2.1 0.2 0.8
P -1.0 0.5 1.7
O 0.2 1.5 1.4
O -0.5 -0.7 2.7
O -1.7 1.3 2.9
H -0.9 -0.5 3.6
H -2.5 1.6 2.6

Product (Å), at 41.1 kcal/mol:
C 0.3 -0.7 0.4
C 0.6 0.0 -0.9
C -0.6 -0.6 -1.6
C -0.6 -1.6 -0.4
C 1.6 0.7 -1.3
N 1.7 1.3 -2.6
H 1.1 -1.2 0.9
H -0.4 -1.0 -2.6
H -1.5 0.1 -1.5
H -1.6 -1.8 0.0
H -0.1 -2.6 -0.7
H 1.0 1.3 1.1
H 2.5 1.0 -0.7
H 2.5 1.0 -3.1
H 0.9 1.0 -3.2
O -1.9 0.6 0.8
P -0.7 0.3 1.7
O 0.5 1.4 1.9
O -0.6 -1.0 2.6
O -1.4 1.1 3.2
H -1.1 -0.8 3.5
H -2.2 1.5 2.8

Bond lengths, start to saddle to product (Å; atoms in order): C5-H12 1.09, 1.93, 2.54; C1-P17 5.20, 2.65, 1.93; H12-O18 2.82, 1.00, 0.96